Computed reactions and their energies (gas phase, no zero-point energy; reactants and products apart; closed-shell steps only)

CO[C@@H]1O[Si@@H](C)C[C@H]1NN
* CO[C@@H]1O[Si@@H](C)C[C-]1N[NH3+], reaction energy 66.3 ± 0.7 kcal/mol
* CO/C=C(/C[SiH](C)O)NN, reaction energy 4.7 ± 0.7 kcal/mol
* COC(/C=N/N)O[SiH](C)C, reaction energy 3.6 ± 0.7 kcal/mol

* * *

C[C@@H]1CC=CB1[C@@H](C)NO
* CC1CC=CB1O.CC=N, reaction energy -56.9 ± 0.7 kcal/mol
* C=CB1C=CCC1C.NO, reaction energy 18.2 ± 0.7 kcal/mol

* * *

C=C=C(O)[O+](N)[BH-](C=C)C(P)S
* C=C=C(O)ON.C=CBC=P.S, reaction energy 19.9 ± 0.9 kcal/mol

* * *

CSN(C)CN
* C=S.CNCN, reaction energy 20.5 ± 0.4 kcal/mol
* C=N.CNSC, reaction energy 22.1 ± 0.4 kcal/mol

* * *

CC1(C(F)=C=S)NCCS1
* CC1(/C(F)=C/[S-])[NH+]=CCS1, reaction energy 19.9 ± 2.1 kcal/mol
* C/C(NCC=S)=C(\F)C=S, reaction energy -4.6 ± 0.8 kcal/mol
* C/C(=N/CCS)C(F)=C=S, reaction energy 13.8 ± 0.7 kcal/mol

* * *

C[C@@]1(N)O[C@H](O)C1=C=O
* CC(N)=C=C=O.O=CO, reaction energy -5.4 ± 0.6 kcal/mol
* CC(N)=O.O=C=C=CO, reaction energy -1.4 ± 0.6 kcal/mol
* CC(N)(O)C(=C=O)C=O, reaction energy -22.0 ± 0.6 kcal/mol

* * *

CC(=O)C(C)=S.S=C1CCCN1
* CC(=S)C(C)(O)SC1=NCCC1, reaction energy -5.0 ± 0.8 kcal/mol
* C/C(O)=C(/C)SN1CCCC1=S, reaction energy -2.9 ± 0.8 kcal/mol

* * *

BC1=CC(C)(C)O[SiH2]C1
* BC1C=CC(C)(C)O[SiH2]1, reaction energy 1.2 ± 0.6 kcal/mol
* BC(=C)C=C(C)C.O=[SiH2], reaction energy 56.2 ± 0.6 kcal/mol
* B/C(=C/C(=C)C)C[SiH2]O, reaction energy 9.4 ± 0.6 kcal/mol
* BC1=CC(C)(C)[OH+][SiH2][CH-]1, reaction energy 66.2 ± 0.6 kcal/mol
* B/C(C=C(C)C)=C/[SiH2]O, reaction energy 11.5 ± 0.6 kcal/mol
* B/C(=C/C(C)C)C[SiH]=O, reaction energy 20.7 ± 0.6 kcal/mol

* * *

CC1=C(P)C1=O.OC1(O)OC1F
* CC1=C(P)[C@@]1(O)O[C@]1(O)O[C@@H]1F, reaction energy -2.7 ± 0.8 kcal/mol

* * *

O=CC=C=C1CPC1
* C=C1PC/C1=C/C=O, reaction energy -10.7 ± 0.6 kcal/mol
* OC1C=C1C1=CPC1, reaction energy 25.5 ± 0.6 kcal/mol
* O=C/C=C/C12CP1C2, reaction energy -15.7 ± 0.6 kcal/mol
* OC=C=C=C1CPC1, reaction energy 18.5 ± 0.6 kcal/mol
* C#CC1=CPC1.C=O, reaction energy 33.4 ± 0.6 kcal/mol

* * *

CNO/C=C(/C)O
* C=N.CC(O)C=O, reaction energy -22.9 ± 0.5 kcal/mol

* * *

CCC(F)(Cl)CCCl
* CC/C(F)=C\CCl.Cl, reaction energy 21.2 ± 0.6 kcal/mol
* CC/C(F)=C/CCl.Cl, reaction energy 20.0 ± 0.6 kcal/mol
* C/C=C(/F)CCCl.Cl, reaction energy 20.6 ± 0.6 kcal/mol
* C/C=C(\F)CCCl.Cl, reaction energy 19.4 ± 0.6 kcal/mol
* C=CC(F)(Cl)CC.Cl, reaction energy 20.2 ± 0.6 kcal/mol
* C/C=C(\Cl)CCCl.F, reaction energy 14.9 ± 0.6 kcal/mol
* CC/C(Cl)=C\CCl.F, reaction energy 17.4 ± 0.6 kcal/mol
* C[C@@H](Cl)[C@H](F)CCCl, reaction energy 2.8 ± 0.6 kcal/mol